[1,2] shift of a group: 12 computed examples (gas phase, no zero-point energy; closed-shell steps only)

reaction energy, barrier in kcal/mol
C[C@@H](O)[C@](C)(/N=C\N)ON | C[C@@H](O)[C@](C)(/N=C\N)[NH2+][O-] | 6.4 ± 0.7 | 48.0 ± 2.1
O=NC1SC=C1Br | [O-][n+]1cc(Br)cs1 | -28.1 ± 0.5 | 23.0 ± 2.1
C1=CC2(C=NN2)SN1 | C1=C[C-]2C=NN[S+]2N1 | -36.0 ± 0.6 | 23.9 ± 0.6
CC(=O)/[O+]=C/C(C)(C)C | CC(=O)OC(C)[C+](C)C | 8.6 ± 0.4 | 11.9 ± 0.4
CON1C[C@@H]2C[C@H]1N=C2C | CC1=NC2CC1C[N+]2(C)[O-] | 6.1 ± 0.7 | 70.9 ± 0.8
O=[N+]([O-])c1ccc(C[C]O)cc1 | O=NOc1ccc(C[C]O)cc1 | 3.4 ± 0.8 | 66.8 ± 0.8
CCN1CC=C1ONC | CCN1CC=C1[NH+](C)[O-] | 19.4 ± 0.6 | 79.2 ± 2.1
CCN(C)C(C)ONC | CCN(C)C(C)[NH+](C)[O-] | 15.1 ± 0.6 | 56.8 ± 2.1
CCB(CN)C(C)=O | CC[B-](C)(C#[O+])CN | -8.1 ± 0.6 | 16.4 ± 0.6
C=CCC(F)(C#CN)C=C | C=CC/C([C]N)=C(\F)C=C | 10.3 ± 0.7 | 70.6 ± 0.7
BC(CC(C)C)N(C)CSC | CSC/[N+](C)=C/[BH2-]CC(C)C | -0.7 ± 0.8 | 19.7 ± 0.8
O=[N+]([O-])c1ccc(/C=[NH+]/[B-](F)(F)F)cc1 | O=NOc1ccc(/C=[NH+]/[B-](F)(F)F)cc1 | -1.8 ± 1.1 | 61.7 ± 1.1